Calculated reactions, lowest barriers found (electronic energies, gas phase; reactants and products apart; closed-shell steps only; from a machine-learned potential)

CNC1=C(F)CCC1N
* CNC1=C(F)[CH-]CC1[NH3+], barrier 60.3 ± 0.7 kcal/mol   ΔE = 58.3 ± 0.7 kcal/mol  ([1,4] hydrogen shift)
* CN[C@@]12N[C@@H]1CC[C@H]2F, barrier 68.8 ± 0.6 kcal/mol   ΔE = 8.0 ± 0.6 kcal/mol
* CNC1=C(F)CC=C1.N, barrier 72.6 ± 0.6 kcal/mol   ΔE = 15.4 ± 0.6 kcal/mol  (loss of ammonia)
* CN[C@@]1(F)C=CC[C@@H]1N, barrier 86.5 ± 2.1 kcal/mol   ΔE = -3.9 ± 0.6 kcal/mol
* CC/C(F)=C(\C=N)NC, barrier 100.2 ± 0.6 kcal/mol   ΔE = 8.2 ± 0.6 kcal/mol
* CN/C=C(\F)CCC=N, barrier 101.5 ± 0.7 kcal/mol   ΔE = 13.4 ± 0.6 kcal/mol

CC[C@@H]([SiH3])[C@@]1(C)C[C@@H](C)O1
* CC/C=C(\C)CC(C)O[SiH3], barrier 31.2 ± 0.7 kcal/mol   ΔE = -28.8 ± 0.7 kcal/mol
* C=CC.CCC([SiH3])C(C)=O, barrier 58.6 ± 0.7 kcal/mol   ΔE = 3.4 ± 0.7 kcal/mol  (retro-[2+2] cycloaddition)
* C=CC[C@@](C)(O)[C@H]([SiH3])CC, barrier 63.6 ± 0.7 kcal/mol   ΔE = -2.7 ± 0.7 kcal/mol
* CC[C@@H]([SiH3])[C@@]1(C)[CH-][C@@H](C)[OH+]1, barrier 91.0 ± 0.7 kcal/mol   ΔE = 85.4 ± 0.7 kcal/mol  (hydrogen shift)

CC(=S)N=S.C[SiH2]C1SS1
* C/C(=N/S)SC[SiH2]C1SS1, barrier 28.7 ± 2.1 kcal/mol   ΔE = -32.7 ± 2.1 kcal/mol  (addition)

Fn1occso1.O=c1cco[nH]1
* FN1OSCC(Oc2ccon2)O1, barrier 27.7 ± 0.9 kcal/mol   ΔE = -19.2 ± 0.9 kcal/mol  (addition)
* FN1OCC(Oc2ccon2)SO1, barrier 32.0 ± 0.9 kcal/mol   ΔE = -16.3 ± 0.9 kcal/mol  (addition)

CC1(C)CCCNNC1N
* CC(C)(C=N)CCCNN, barrier 58.8 ± 0.7 kcal/mol   ΔE = 11.7 ± 0.7 kcal/mol
* CC(C)CCCN/N=C\N, barrier 92.6 ± 0.7 kcal/mol   ΔE = 1.0 ± 0.7 kcal/mol
* CC(C)CCCN/N=C/N, barrier 93.1 ± 0.7 kcal/mol   ΔE = 3.6 ± 0.7 kcal/mol

C#CS[BH-]1[NH+](C)C1(C)C(C)Cl
* C=C=S.C[C@@H](Cl)[C@@]1(C)BN1C, barrier 38.9 ± 0.8 kcal/mol   ΔE = 26.6 ± 0.8 kcal/mol

C=CP1C(=O)C1(S)CO
* C/C=P/C(=O)C(=S)CO, barrier 24.7 ± 0.6 kcal/mol   ΔE = -13.6 ± 0.6 kcal/mol
* OC/C(S)=C1/OCC=P1, barrier 24.9 ± 0.6 kcal/mol   ΔE = -18.8 ± 0.6 kcal/mol  ([3,3] sigmatropic shift)
* C=C/P=C(/S)CO.[C-]#[O+], barrier 26.0 ± 0.6 kcal/mol   ΔE = -8.8 ± 0.6 kcal/mol  (retro-[2+1] cycloaddition)
* C=CPC1(S)COC1=O, barrier 38.1 ± 0.7 kcal/mol   ΔE = -22.6 ± 0.6 kcal/mol
* C=CP1C(O)=C1S.C=O, barrier 46.3 ± 0.6 kcal/mol   ΔE = 29.6 ± 0.6 kcal/mol  (loss of formaldehyde)

CSCC(Cl)=C1CCCC1
* C=C(Cl)C1CCCC1.C=S, barrier 45.0 ± 0.7 kcal/mol   ΔE = 30.0 ± 0.7 kcal/mol
* C=C(Cl)C1=CCCC1.CS, barrier 55.0 ± 0.7 kcal/mol   ΔE = 20.4 ± 0.7 kcal/mol  (loss of methanethiol)
* CSC=C=C1CCCC1.Cl, barrier 66.6 ± 0.7 kcal/mol   ΔE = 29.9 ± 0.7 kcal/mol  (loss of hydrogen chloride)
* C=CCC(=C)C(Cl)CSC, barrier 85.0 ± 2.1 kcal/mol   ΔE = 21.3 ± 0.7 kcal/mol